Calculated reaction path (gas phase, electronic energies; ±0.03 eV)

COCCC(=O)OCCN → C=CN.COCCC(=O)O

Reactant (Å):
C -1.21 -0.28 0.83
C -0.18 0.79 0.62
O -0.10 1.81 1.25
O 0.64 0.47 -0.40
C 1.66 1.43 -0.70
C -2.32 -0.15 -0.21
O -3.36 -1.08 -0.03
C -3.01 -2.38 -0.43
C 2.83 1.33 0.25
N 3.49 0.04 0.14
H -0.73 -1.25 0.75
H -1.64 -0.16 1.83
H 1.96 1.20 -1.71
H 1.23 2.43 -0.66
H -2.78 0.84 -0.13
H -1.90 -0.24 -1.22
H -3.90 -3.00 -0.32
H -2.69 -2.40 -1.48
H -2.21 -2.81 0.19
H 3.49 2.19 0.04
H 2.47 1.45 1.27
H 4.17 -0.08 0.87
H 3.99 -0.03 -0.74

Transition state (Å), 2.27 eV above it:
C -1.12 -0.28 0.80
C -0.09 0.77 0.48
O 0.62 1.23 1.43
O 0.06 1.14 -0.72
C 1.91 1.60 -1.16
C -2.30 -0.26 -0.16
O -3.29 -1.20 0.20
C -2.94 -2.52 -0.15
C 2.73 1.51 -0.03
N 3.43 0.25 0.16
H -0.60 -1.24 0.76
H -1.45 -0.14 1.83
H 1.87 0.79 -1.87
H 1.60 2.58 -1.51
H -2.79 0.72 -0.12
H -1.96 -0.43 -1.18
H -3.80 -3.15 0.07
H -2.70 -2.60 -1.22
H -2.09 -2.89 0.43
H 3.20 2.43 0.29
H 1.72 1.50 0.80
H 3.52 0.03 1.14
H 4.36 0.28 -0.23

Product (Å), at 0.16 eV:
C -1.45 -0.57 0.44
C -0.38 0.38 -0.04
O 0.64 0.44 0.81
O -0.43 1.00 -1.07
C 2.79 2.25 -0.66
C -2.66 -0.57 -0.47
O -3.70 -1.38 0.03
C -3.48 -2.76 -0.20
C 3.54 2.09 0.44
N 4.24 0.94 0.78
H -1.00 -1.56 0.51
H -1.74 -0.28 1.45
H 2.73 1.50 -1.43
H 2.22 3.16 -0.80
H -3.07 0.44 -0.55
H -2.38 -0.89 -1.48
H -4.35 -3.29 0.16
H -3.35 -2.96 -1.27
H -2.60 -3.13 0.34
H 3.58 2.86 1.19
H 1.30 1.07 0.45
H 5.03 1.08 1.38
H 4.43 0.31 0.02

Changing bonds at start, saddle and product (Å; atoms numbered as listed): O4–C5 1.43, 1.96, 3.48; C9–H21 1.09, 1.31, 2.46; O3–H21 2.59, 1.29, 0.97


CS(=O)(=O)c1ccc(C2CCC2)o1 → C=S1(=O)OC2C=C(C3CCC3)OC21

Reactant (Å):
C -1.01 -1.26 -0.45
C 0.17 -2.08 -0.47
C 1.20 -1.22 -0.25
O 0.76 0.06 -0.10
C -0.60 0.02 -0.23
S 2.91 -1.53 -0.09
C 3.61 -0.66 -1.46
O 3.38 -0.91 1.10
O 3.06 -2.94 -0.31
C -1.30 1.32 -0.08
C -2.82 1.16 0.11
C -2.60 1.23 1.64
C -1.22 1.87 1.37
H -2.02 -1.59 -0.58
H 0.26 -3.14 -0.61
H 3.36 0.39 -1.36
H 4.68 -0.81 -1.38
H 3.22 -1.08 -2.38
H -0.97 2.00 -0.87
H -3.30 0.28 -0.31
H -3.34 2.05 -0.25
H -2.50 0.23 2.06
H -3.32 1.79 2.23
H -0.38 1.56 1.97
H -1.28 2.96 1.37

Transition state (Å), 6.50 eV above it:
C -0.81 -1.30 0.03
C 0.32 -2.17 -0.23
C 1.18 -1.41 -1.31
O 0.69 -0.05 -1.13
C -0.50 -0.09 -0.46
S 2.52 -1.68 -0.26
C 3.39 -0.33 -0.76
O 1.43 -1.96 0.89
O 3.29 -2.87 -0.48
C -1.18 1.22 -0.35
C -2.65 1.14 0.11
C -2.20 1.44 1.56
C -0.85 1.95 0.99
H -1.70 -1.56 0.58
H 0.20 -3.24 -0.31
H 2.94 0.62 -0.51
H 4.46 -0.43 -0.68
H 2.45 -0.89 -1.96
H -0.98 1.79 -1.26
H -3.18 0.21 -0.08
H -3.23 1.96 -0.31
H -2.07 0.53 2.14
H -2.80 2.14 2.13
H 0.06 1.65 1.50
H -0.85 3.03 0.86

Product (Å), at 2.50 eV:
C -0.92 -1.31 -0.19
C 0.13 -2.32 -0.44
C 1.12 -1.55 -1.30
O 0.62 -0.25 -1.50
C -0.55 -0.16 -0.77
S 2.31 -1.74 0.11
C 2.69 -0.59 1.14
O 1.03 -2.49 0.73
O 3.37 -2.56 -0.38
C -1.15 1.20 -0.78
C -2.35 1.37 0.18
C -1.38 1.89 1.26
C -0.35 2.17 0.14
H -1.81 -1.46 0.40
H -0.19 -3.31 -0.76
H 1.89 -0.12 1.70
H 3.69 -0.20 1.09
H 1.51 -1.96 -2.22
H -1.28 1.52 -1.81
H -2.94 0.48 0.40
H -3.01 2.15 -0.18
H -1.04 1.09 1.92
H -1.71 2.74 1.86
H 0.69 1.93 0.32
H -0.42 3.19 -0.23

Bond lengths, start to saddle to product (Å; atoms in order): C7–H18 1.09, 1.63, 3.82; C2–O8 3.76, 1.59, 1.49; C3–H18 2.94, 1.52, 1.08


Oc1ccco1 → O=C=C/C=C\O

Reactant (Å):
C 1.32 -0.06 -0.36
C 0.54 0.75 0.54
C -0.71 0.27 0.45
O -0.80 -0.77 -0.41
C 0.48 -0.96 -0.90
O -1.85 0.63 1.05
H 2.37 0.02 -0.56
H 0.87 1.57 1.15
H 0.59 -1.76 -1.61
H -2.56 0.06 0.74

Transition state (Å), 2.77 eV above it:
C 1.20 -0.02 -0.35
C 0.59 0.74 0.72
C -0.72 0.38 0.77
O -0.88 -0.75 -0.14
C 0.30 -0.86 -0.92
O -1.92 0.64 1.07
H 2.22 0.05 -0.66
H 1.04 1.55 1.27
H 0.34 -1.65 -1.64
H -1.94 -0.34 -0.02

Product (Å), at 0.70 eV:
C 0.95 0.04 -0.30
C 0.53 0.92 0.78
C -0.68 0.96 1.32
O -1.14 -0.97 -0.52
C 0.17 -0.85 -0.91
O -1.71 1.05 1.84
H 1.98 0.12 -0.62
H 1.22 1.63 1.22
H 0.51 -1.49 -1.70
H -1.57 -1.65 -1.03

Changing bonds at start, saddle and product (Å; atoms numbered as listed): C3–O4 1.35, 1.46, 2.70; O6–H10 0.96, 1.47, 3.94; O4–H10 2.26, 1.14, 0.96